Ring closure (ring of 4), calculated reaction energy and barrier (gas phase, no zero-point energy; closed-shell steps only)

(reaction energy, barrier; kJ/mol)
CCC(=C=C(C)N=S)CN>>CC/C(CN)=C1\SN=C1C  -120 ± 9  51 ± 9
CS/C=C(C)/C=C\F>>CS[C@H]1C(C)=C[C@H]1F  33 ± 2  192 ± 2
C=CCOC/C=C/C(=C)C>>C=CCOCC1C=C(C)C1  36 ± 2  192 ± 2
C=C1CCNC1=C>>C1CC2=C(CC2)N1  106 ± 2  242 ± 2
C=C=NC1=COC=CO1>>C=C1N=C2OC=COC12  1 ± 3  141 ± 3
N#CC1=C=NCC=C=N1>>N#CC1=NC2=CCN=C21  -53 ± 3  83 ± 3
C=C(C)C(=C)C(=C)CCO>>C=C(CCO)C1=C(C)CC1  14 ± 2  185 ± 2
C=CC1=C(O)COCC1>>OC12CC=C1CCOC2  59 ± 2  234 ± 2
O/C=N\C(=C\O)CF>>O[C@H]1C(CF)=N[C@H]1O  59 ± 2  208 ± 2
C=CC(CC)OC/C=C/C(=C)C>>C=C[C@H](CC)OC[C@H]1C=C(C)C1  41 ± 2  208 ± 2
BC(=C)C(=O)PC>>BC1=C(PC)OC1  69 ± 2  166 ± 2
C=C=C(F)c1cc(C)on1>>C=C1C(F)=C2C=C(C)ON12  157 ± 3  198 ± 3